Computed reactions, easiest found (gas phase, electronic energies; products apart; closed-shell steps only; from a machine-learned potential)

C=C([C@H](C)S)[C@H](C)Cl

| product | barrier (eV) | reaction energy (eV) | kind |
|---|---|---|---|
| C=CC(=C)C(C)S.Cl | 2.27 ± 0.02 | 0.80 ± 0.02 | loss of hydrogen chloride |
| C[C@H](Cl)[C@@]1(C)S[C@H]1C | 2.45 ± 0.02 | -0.14 ± 0.02 |  |


C[C@H]1C=N[C@H](N)P1C

| product | barrier (eV) | reaction energy (eV) | kind |
|---|---|---|---|
| Cc1cncp1C.N | 2.01 ± 0.02 | 0.48 ± 0.02 | loss of ammonia |
| C[C@H]1[C@H](/N=C\N)P1C | 2.60 ± 0.09 | 0.53 ± 0.02 | [1,3] shift of a group |
| CC(C=N)P(C)C=N | 2.65 ± 0.02 | 0.65 ± 0.02 |  |
| C.Cp1ccnc1N | 3.24 ± 0.03 | 0.20 ± 0.02 | loss of methane |


BC([SiH3])/C(=C/CC)CN

| product | barrier (eV) | reaction energy (eV) | kind |
|---|---|---|---|
| BC([SiH3])/C=C/CC.C=N | 3.54 ± 0.09 | 0.95 ± 0.03 |  |